Addition, calculated barrier (gas phase, no zero-point energy; relative to separate molecules; closed-shell steps only; machine-learned potential)

barrier in kJ/mol
- C#CCC(=O)OC.Oc1ccccc1 → C=C(CC(=O)OC)C1C=CC=CC1=O: 138 ± 2
- COC(=O)CSC.N → COC(N)(O)CSC: 193 ± 2
- C#CC(=N)C=O.OSC1CO1 → N=C(C=O)/C=C/OSC1CO1: 211 ± 3
- CC(=O)COC(C)=O.c1c[nH]cn1 → CC(=O)COC(C)(O)n1ccnc1: 213 ± 4
- C=CC=C.COCOC(C)=O → C=CCCOC(=C)OCOC: 234 ± 2
- COC(=O)CC1CC1.c1cc[nH]c1 → CO/C(=C\C1CC1)OC1C=CNC1: 237 ± 4
- CC(=O)OCF.P → CC(OP)OCF: 281 ± 2
- CBC.CC(=O)OCCCO → CBCC(C)(O)OCCCO: 284 ± 3
- C=CO.COC(=O)CO → C=C(O)C(O)(CO)OC: 335 ± 2
- CCCOC(C)=O.CS → CCCOC(C)OSC: 361 ± 9